Calculated relative energies of isomers, kJ/mol (gas phase, no zero-point energy; best shapes found; machine-learned potential)

C/C=C(\[SiH3])C=S  0
CCC([SiH3])=C=S  2 ± 2
CCC#CS[SiH3]  15 ± 2
CCC1=C(S)[SiH2]1  52 ± 2
CCC(=[SiH2])C=S  65 ± 2
C[C@H]1C(=S)[C@H]1[SiH3]  75 ± 2
CCC1=C([SiH3])S1  95 ± 2
CC1C([SiH3])=C1S  116 ± 2
CCC1[SiH2]C1=S  166 ± 2

CC1(C)OCN2BC21  0
BC1=NCOC1(C)C  5 ± 2
[BH2-]=C1[NH+]=COC1(C)C  24 ± 2
CC1(C)[BH2-]C#[N+]CO1  56 ± 2
B=C1NCOC1(C)C  139 ± 2

CC1(F)CSCN1  0
CNC(C)(F)C=S  85 ± 2
C[NH2+]C(C)(F)[C-]=S  338 ± 2

C/C(F)=C1/N=CN(N=S)C1=O  0
C/C(F)=C1\N=CN(N=S)C1=O  4 ± 3
C/C(F)=C1\N=CN=NSC1=O  64 ± 3
CC1(F)SN=NC=NC1=C=O  116 ± 3

C=c1snc/c1=C/C  0
C=C=C(C=C)/C=N/S  164 ± 9
C=CC(C#CC)N=S  257 ± 9
C=C=C1[C@H](C)[C@@H]1N=S  301 ± 9

CC1(C)CC=NO1  0
C=C(C)C/C=N\O  63 ± 2
CC(C)/C=C\N=O  119 ± 2
CC(C)=CCN=O  126 ± 2
C=C(C)CCN=O  131 ± 2
CC1(C)C[C]NO1  147 ± 2
CC1(C)C=C[N-][OH+]1  236 ± 2

CCN(C=S)CC  0
CC/N=C(\S)CC  14 ± 2
C/C=N/C(S)CC  34 ± 2
CCC1SN1CC  93 ± 2

C=NC(=C)O  0
C=NCC=O  2 ± 2
O=C1CNC1  10 ± 2
CN1CC1=O  53 ± 2
OC12CN1C2  131 ± 2

C=C1CCC=C1N  0
C=CC(N)=C1CC1  150 ± 2
C/C=C(\N)C1=CC1  201 ± 2
C/C=C(/N)C1=CC1  209 ± 2
CC1C(=N)C12CC2  214 ± 2

ClC1CC=NO1  0
O=CC/C=N\Cl  0
O=N/C=C\CCl  115 ± 9
[C-]#[N+]OC(C)Cl  174 ± 2